Partners for NC1=CC(=O)C=CC1=O: lowest calculated barriers found (electronic energies, gas phase; relative to the pair in contact; products in contact; closed-shell steps only; from a machine-learned potential, ±0.7 kcal/mol)

barrier and reaction energy in kcal/mol
ammonium → N.[NH2+]=C1C=C(O)C=CC1=O   1   1
acetate → CC(=O)O.N=C1C=C([O-])C=CC1=O   1   0
fluoride → NC1=CC(=O)C(F)C=C1[O-]   6   -12
borohydride → B.NC1=CC(=O)CC=C1[O-]   18   10
chloride → NC(=C/Cl)/C([O-])=C\C=C=O   83   71
bromide → NC(=C/Br)/C([O-])=C\C=C=O   87   76